Calculated reactions (electronic energies, gas phase; closed-shell steps only; machine-learned potential)

CN(C)[N:2]1[CH2:1][CH:3]1c1cccs1>>CN(C)/[N:2]=[C:3](\c1cccs1)[CH3:1]
broken C1–N2, C3–H4; formed C1–H4
barrier 2.71 ± 0.09 eV   ΔE = -1.02 ± 0.03 eV

CN(C)[N:2]1[CH2:1][CH:3]1c1cccs1>>CN(C)[NH:2][C:3](c1cccs1)=[CH2:1]
broken C1–N2, C3–H4; formed N2–H4
barrier 2.93 ± 0.03 eV   ΔE = -0.57 ± 0.03 eV

* * *

CO[CH:3]1[CH2:1][N:2]1c1ccc(Cl)cc1>>CO[CH2:3]/[CH:1]=[N:2]/c1ccc(Cl)cc1
broken C1–H4, N2–C3; formed C3–H4
barrier 2.34 ± 0.04 eV   ΔE = -0.51 ± 0.04 eV

CO[CH:3]1[CH2:1][N:2]1c1ccc(Cl)cc1>>CO/[C:3]([CH3:1])=[N:2]/c1ccc(Cl)cc1
broken C1–N2, C3–H4; formed C1–H4
barrier 2.64 ± 0.09 eV   ΔE = -1.34 ± 0.04 eV

CO[CH:3]1[CH2:1][N:2]1c1ccc(Cl)c[cH:4]1>>CO[C:3](=[CH2:1])/[N:2]=C1/C=CC(Cl)=C[CH2:4]1
broken C1–N2, C3–H5; formed C4–H5
barrier 3.11 ± 0.04 eV   ΔE = 0.38 ± 0.04 eV

* * *

C[N:2](C)N1C[CH:1]1c1ccc(N)cc1>>C[NH+:2](C)N1C[C-:1]1c1ccc(N)cc1
broken C1–H3; formed N2–H3
barrier 2.66 ± 0.04 eV   ΔE = 2.52 ± 0.04 eV